Calculated relative energies of isomers, kJ/mol (gas phase, electronic energies; best shapes found; machine-learned potential, ±3 kJ/mol)

NCCNC(Cl)=C(N)N  0
NCC/N=C(\Cl)C(N)N  5
NCCN[C@@]1(Cl)N[C@@H]1N  78

CC1(C)OC[C@H]2N=CCC[C@H]21  0
C[C@H]1COC[C@H]2N=CCC[C@@H]12  8
C=C(C)[C@@H]1CCC=N[C@@H]1CO  49